Computed activation energies (gas phase, electronic energies; relative to separate molecules; closed-shell steps only; machine-learned potential)

From N=C(CB(O)O)c1ccc(Cl)cc1
  N=C1CB(O)OC12C=CC(Cl)=CC2   barrier 318 ± 4 kJ/mol
  N=C1CB(O)O[C@H]2C=C(Cl)C=C[C@H]12   barrier 338 ± 4 kJ/mol
  Clc1ccccc1.N#CCB(O)O   barrier 437 ± 4 kJ/mol
  N=C1CB(O)O[C@H]2C=C(Cl)C=C[C@@H]12   barrier 655 ± 4 kJ/mol


From C=CC(=N)CCC
  CCCC1=CCN1   barrier 208 ± 2 kJ/mol  (ring closure (ring of 4))
  C=C.C=CC(=C)N   barrier 256 ± 2 kJ/mol  (loss of ethylene)
  C=CC.CC=C=N   barrier 290 ± 2 kJ/mol  (loss of propene)
  CCCC1=NC1C   barrier 386 ± 2 kJ/mol
  CC1CCCC1=N   barrier 417 ± 2 kJ/mol
  CC1CCC(=N)C1   barrier 418 ± 2 kJ/mol
  C=C.CCCC#N   barrier 425 ± 2 kJ/mol  (loss of ethylene)
  C=CC#N.CCC   barrier 430 ± 2 kJ/mol


From CC(C)(C)CC=N.CN
  CNC(N)CC(C)(C)C   barrier 167 ± 3 kJ/mol  (addition)
  CC(C)(C)C.N=CCN   barrier 435 ± 3 kJ/mol


From C=COC.N=CCOc1ccccc1
  CO[C@H]1C[C@@H]2C=C[C@H]1C(OCC=N)=C2   barrier 174 ± 4 kJ/mol  ([4+2] cycloaddition)


From C[Si](C)(C)C(=N)CC1CCC1
  C1=CCC1.C=C(N)[Si](C)(C)C   barrier 233 ± 3 kJ/mol
  C=C.C=CCC(=N)[Si](C)(C)C   barrier 285 ± 9 kJ/mol  (retro-[2+2] cycloaddition)
  C=CCCCC(=N)[Si](C)(C)C   barrier 324 ± 9 kJ/mol
  CC1CCC1.C[Si](C)(C)C#N   barrier 340 ± 9 kJ/mol
  CCC/C=C/C(=N)[Si](C)(C)C   barrier 356 ± 3 kJ/mol


From CC(C)=N.F
  CC(C)(N)F   barrier 113 ± 2 kJ/mol  (addition)
  C.CC(=N)F   barrier 345 ± 1 kJ/mol